[R]C(C)[NH3+]: computed barriers for 16 substituents R (gas phase, no zero-point energy; closed-shell steps only; lowest routes found; from a machine-learned potential)

R = formyl: CC([NH3+])C=O → C=CC=O.[NH4+]

barrier, kJ/mol
C#CC(C)[NH3+] → C#CC=C.[NH4+]: 193 ± 1
CC([NH3+])Cl → C=CCl.[NH4+]: 198 ± 1
CC([NH3+])Br → C=CBr.[NH4+]: 199 ± 1
CCC(C)[NH3+] → C=CCC.[NH4+]: 201 ± 1
CC(C)[NH3+] → C=CC.[NH4+]: 206 ± 1
CC([NH3+])F → C=CF.[NH4+]: 210 ± 1
CC([NH3+])[Si](C)(C)C → C=C[Si](C)(C)C.[NH4+]: 213 ± 2
CC([NH3+])[SiH3] → C=C[SiH3].[NH4+]: 219 ± 1
CC([NH3+])CF → C=CCF.[NH4+]: 231 ± 1
CC([NH3+])CN → C=CCN.[NH4+]: 234 ± 2
COCC(C)[NH3+] → C=CCOC.[NH4+]: 238 ± 2
CC([NH3+])CCl → C=CCCl.[NH4+]: 239 ± 1
CC([NH3+])C#N → C=CC#N.[NH4+]: 247 ± 1
CC[NH3+] → C=C.[NH4+]: 250 ± 1
CC([NH3+])C=O → C=CC=O.[NH4+]: 271 ± 2
CC([NH3+])C(F)(F)F → C=CC(F)(F)F.[NH4+]: 273 ± 2